Addition, calculated (electronic energies, gas phase; relative to separate molecules; closed-shell steps only; from a machine-learned potential, ±0.7 kcal/mol)

reaction energy in kcal/mol
- COC1(N)[BH2-][NH2+]1.[SiH3]C1C=C1 → COC1(N)[BH2-][NH+]1C1CC1[SiH3]: -46.9
- NO.O=C/C=C/C(=O)O → O=C(O)C(/C=C\O)NO: -14.8
- O=C/C=C\c1ccc(C(F)(F)F)cc1.P → O=CC/C=C1/C=CC(C(F)(F)F)=CC1P: +2.3
- C[Si](C)(C)/C=C/C=O.S → C[Si](C)(C)/C=C/C(O)S: -9.1
- C#CCCN.C=CO → NCC=C=CCCO: -20.4
- C#CCCN.C=CN(C)C → CN(C)CCC=C=CCN: -19.2